Lowest calculated barriers found (electronic energies, gas phase; relative to separate molecules; products apart, ions in contact; closed-shell steps only)

product, barrier, reaction energy (kcal/mol)

# C=NSC(C)(/C=N\C)SC
CS/C(C)=C/N(C)CN=S	43 ± 1	17 ± 2
C=NS/C(C)=C\NC.C=S	47 ± 1	21 ± 1
C=N/C=C(\C)SC.C=NS	52 ± 1	17 ± 1
CSC1(C)C=NCCNS1	87 ± 1	-17 ± 1

* * *

# N#CC1=C[C@@]2(C=N2)[C@@H](N)CS1
[CH]/N=C1/C=C(C#N)SCC1N	41 ± 2	6 ± 1
N#CC1=CC(=C=N)C(N)CS1	43 ± 1	-19 ± 1
C=CN.N#CC(=S)/C=C1C=N\1	58 ± 1	48 ± 1

* * *

# CCC/C=C(\OC)C(N)N
CCC/C=C/OC.N=CN	85 ± 2	8 ± 1

* * *

# BC=C.C=C=C(O)Cl
C=C=C(Cl)OBC=C.[H][H]	16 ± 1	-29 ± 1
BCCC(O)(Cl)C#C	25 ± 1	-26 ± 1
B[C@@H](C)[C@@](O)(Cl)C#C	27 ± 1	-24 ± 1
BCCOC(Cl)=C=C	42 ± 1	-14 ± 1

* * *

# C/C([O-])=C/C(=O)CCl
CC(=O)C1CC1=O.[Cl-]	46 ± 1	13 ± 1
CC(=O)C/C([O-])=C/Cl	63 ± 1	14 ± 1
C=C([O-])CC(=O)CCl	72 ± 1	20 ± 1
CC(=O)C/C([O-])=C\Cl	72 ± 1	17 ± 1

* * *

# C=C=C(SC)C(C)(N)Br
C=C(Br)/C(SC)=C(\C)N	13 ± 1	-15 ± 1
Br.C#C/C(SC)=C(\C)N	20 ± 1	15 ± 1
C=S.CC#CC(C)(N)Br	46 ± 1	28 ± 1
CC#CSC.CC(=N)Br	56 ± 1	18 ± 1
C=C(N)Br.CC#CSC	65 ± 1	28 ± 1